Computed reactions, easiest found (gas phase, no zero-point energy; reactants and products apart; machine-learned potential)

C=C[C@@](C)(Br)C[C@@H](C)O

| product | barrier (kJ/mol) | reaction energy (kJ/mol) |
|---|---|---|
| Br.C=CC(=C)CC(C)O | 189 ± 3 | 77 ± 3 |
| Br.C=C/C(C)=C\C(C)O | 194 ± 3 | 72 ± 3 |
| C[C@@H]1C[C@](C)(Br)[C@H](C)O1 | 227 ± 3 | -60 ± 3 |
| C[C@@H]1C[C@](C)(Br)CCO1 | 262 ± 3 | -65 ± 3 |
| C=CC(C)(Br)/C=C/C.O | 282 ± 3 | 53 ± 3 |
| C=CCC(C)(Br)C=C.O | 299 ± 3 | 61 ± 3 |
| C=CC(C)(C)Br.CC=O | 376 ± 3 | 51 ± 3 |

C/C=C(\C)N1CC=C1NC

| product | barrier (kJ/mol) | reaction energy (kJ/mol) |
|---|---|---|
| C=C/C(=N/C(C)=C/C)NC | 128 ± 3 | -82 ± 3 |
| C=C/C(=N\C(C)=C\C)NC | 140 ± 3 | -97 ± 3 |
| CC/C(C)=[N+]1/CC=C1[N-]C | 158 ± 3 | 71 ± 3 |
| CC/C(C)=N\CC=C=NC | 228 ± 3 | -27 ± 3 |
| C/C=C(\C)[NH+]1CC=C1[N-]C | 273 ± 3 | 121 ± 3 |
| C/C=C(\C)N1CC/C1=N/C | 296 ± 3 | -56 ± 3 |

CC#C/C(=C/C)CO

| product | barrier (kJ/mol) | reaction energy (kJ/mol) |
|---|---|---|
| C=O.CC=C=C=CC | 221 ± 1 | 126 ± 1 |
| CC#CC1(CC)CO1 | 303 ± 1 | 50 ± 1 |
| C=CC(=C=CC)CO | 340 ± 1 | 9 ± 1 |
| CC=C=C1COC1C | 428 ± 1 | 54 ± 1 |

C=C1N2CCN12.CCO/C=N/O

| product | barrier (kJ/mol) | reaction energy (kJ/mol) |
|---|---|---|
| CCOC(CC1N2CCN12)N=O | 167 ± 4 | -70 ± 4 |

CC1=N/C(=C2\CS2)C(=O)N=N1

| product | barrier (kJ/mol) | reaction energy (kJ/mol) |
|---|---|---|
| C=C1SOc2nnc(C)nc21 | 91 ± 3 | -75 ± 3 |
| C/C(N=C=C1CS1)=N/N=C=O | 156 ± 3 | 69 ± 3 |
| CC1=NC(=C=O)C2(CS2)N=N1 | 242 ± 3 | 13 ± 3 |
| C=C1N=C(C2=[S+]C2)C([O-])=NN1 | 268 ± 3 | 121 ± 10 |

CN1CCCC1C=S

| product | barrier (kJ/mol) | reaction energy (kJ/mol) |
|---|---|---|
| C=NCCC/C=C/S | 204 ± 2 | 43 ± 2 |
| C[NH+]1CCCC1[C-]=S | 233 ± 2 | 221 ± 2 |
| CN1CCC/C1=C\S | 244 ± 2 | -30 ± 2 |